Calculated reaction path (gas phase, electronic energies; ±0.5 kcal/mol)

N=C1[C@H]2[C@H](SBr)[C@@H]12 → N=C=C/C=C/SBr

Reactant (Å):
N 2.477 0.600 -0.644
C 1.262 0.344 -0.428
C -0.143 0.614 -0.715
C -0.714 0.153 0.589
S -2.384 -0.447 0.450
Br -2.391 -1.899 2.084
C 0.365 -0.701 0.006
H 2.571 1.478 -1.148
H -0.657 0.706 -1.658
H -0.521 0.722 1.490
H 0.268 -1.725 -0.312

Transition state (Å), 35.9 kcal/mol above it:
N 2.420 0.948 -0.504
C 1.387 0.215 -0.584
C -0.160 0.316 -0.747
C -0.796 -0.027 0.464
S -2.482 -0.379 0.472
Br -2.822 -0.867 2.566
C 0.728 -0.941 -0.839
H 2.163 1.921 -0.361
H -0.650 0.794 -1.587
H -0.231 -0.173 1.372
H 0.574 -1.960 -0.537

Product (Å), at -28.1 kcal/mol:
N 2.778 1.266 -1.153
C 1.945 0.524 -0.661
C -0.384 0.038 -0.206
C -1.349 -0.798 0.217
S -3.020 -0.354 0.060
Br -3.664 -0.318 2.173
C 1.014 -0.329 -0.267
H 3.261 1.896 -0.520
H -0.660 1.033 -0.534
H -1.121 -1.794 0.579
H 1.332 -1.319 0.031

Changing bonds at start, saddle and product (Å; atoms numbered as listed): C2-C3 1.46, 1.56, 2.42; C4-C7 1.49, 2.20, 2.46